Easiest reactions found, calculated (gas phase, no zero-point energy; from a machine-learned potential, ±3 kJ/mol)

C[C@@H]1CNC=C2N[C@H]21
→ CC1C=[NH+][C-]=CNC1: Ea = 146 kJ/mol; ΔE = 60 kJ/mol  (ring opening)
→ C[C@@H]1CN=C[C@H]2N[C@@H]12: Ea = 359 kJ/mol; ΔE = -110 kJ/mol  ([1,3] hydrogen shift)
C#C/C(Cl)=C(\CS)OC
→ C#C[C@@H](Cl)[C@@]1(OC)CS1: Ea = 194 kJ/mol; ΔE = 9 kJ/mol
→ C=C(OC)C(Cl)=C=CS: Ea = 217 kJ/mol; ΔE = -16 kJ/mol  ([1,5] shift of a group)
→ C=C=C(Cl)/C(=C\S)OC: Ea = 236 kJ/mol; ΔE = -1 kJ/mol  ([1,5] hydrogen shift)
→ COC1CSC=C=C1Cl: Ea = 246 kJ/mol; ΔE = 2 kJ/mol
C=C(OC)S/C(P)=C1/CN1
→ CO[C@@]1(C)S[C@]1(P)C1=NC1: Ea = 138 kJ/mol; ΔE = -27 kJ/mol
→ C=C(OC)SC(P)=C=NC: Ea = 217 kJ/mol; ΔE = -54 kJ/mol
→ C=C(OC)S[C@@]1(P)[C@@H]2CN21: Ea = 266 kJ/mol; ΔE = 49 kJ/mol
→ C=N/C=C(/P)SC(=C)OC: Ea = 274 kJ/mol; ΔE = -77 kJ/mol